Easiest reactions found, calculated (electronic energies, gas phase; products apart; closed-shell steps only)

Reactant: CCSC(C)CSC
Product: C/C=C\SC.CCS
Barrier: 294 ± 2 kJ/mol
Reaction energy: +86 ± 2 kJ/mol

Reactant: CCSC(C)CSC
Product: C=C(C)SCC.CS
Barrier: 300 ± 2 kJ/mol
Reaction energy: +80 ± 2 kJ/mol

Reactant: CCSC(C)CSC
Product: C=CCSC.CCS
Barrier: 300 ± 9 kJ/mol
Reaction energy: +94 ± 2 kJ/mol

Reactant: CCSC(C)CSC
Product: C/C=C/SC.CCS
Barrier: 304 ± 2 kJ/mol
Reaction energy: +82 ± 2 kJ/mol

Reactant: COc1ccc(NC(=S)NC(F)(F)F)cc1
Product: COc1ccc(N/C(S)=N\C(F)(F)F)cc1
Barrier: 136 ± 5 kJ/mol
Reaction energy: +29 ± 5 kJ/mol

Reactant: COc1ccc(NC(=S)NC(F)(F)F)cc1
Product: COc1ccc(NC(=S)N=C(F)F)cc1.F
Barrier: 258 ± 5 kJ/mol
Reaction energy: +102 ± 5 kJ/mol

Reactant: C=CC(=C)/C(O)=N/C#N
Product: C=CC(=C)C(=O)N=C=N
Barrier: 122 ± 3 kJ/mol
Reaction energy: +9 ± 3 kJ/mol

Reactant: C=CC(=C)/C(O)=N/C#N
Product: C=C1CCO/C1=N\C#N
Barrier: 304 ± 3 kJ/mol
Reaction energy: -29 ± 3 kJ/mol

Reactant: CC1=C(N)C(=S)C1F
Product: C/C(=C\F)C(N)=C=S
Barrier: 141 ± 2 kJ/mol
Reaction energy: +56 ± 2 kJ/mol

Reactant: CC1=C(N)C(=S)C1F
Product: C[C@@]12C(=N)[C@]1(S)[C@H]2F
Barrier: 176 ± 2 kJ/mol
Reaction energy: +139 ± 2 kJ/mol

Reactant: CC1=C(N)C(=S)C1F
Product: C=C1C(N)=C(S)C1F
Barrier: 234 ± 2 kJ/mol
Reaction energy: +38 ± 2 kJ/mol

Reactant: CC1=C(N)C(=S)C1F
Product: CC1=C(N)C(S)=C1F
Barrier: 360 ± 2 kJ/mol
Reaction energy: +180 ± 2 kJ/mol

Reactant: CC1=C(N)C(=S)C1F
Product: CC1C(=[NH2+])C([S-])=C1F
Barrier: 366 ± 9 kJ/mol
Reaction energy: +71 ± 2 kJ/mol

Reactant: CC[C@@](Cl)(C(C)=N)[C@H](C)O
Product: CC/C(Cl)=C(\C)N.CC=O
Barrier: 192 ± 3 kJ/mol
Reaction energy: +71 ± 3 kJ/mol

Reactant: CC[C@@](Cl)(C(C)=N)[C@H](C)O
Product: CC/C(Cl)=C(/C)N.CC=O
Barrier: 198 ± 3 kJ/mol
Reaction energy: +81 ± 3 kJ/mol

Reactant: CC[C@@](Cl)(C(C)=N)[C@H](C)O
Product: CC[C@]1(Cl)[C@H](C)O[C@@]1(C)N
Barrier: 257 ± 3 kJ/mol
Reaction energy: +30 ± 3 kJ/mol

Reactant: CC[C@@](Cl)(C(C)=N)[C@H](C)O
Product: C=CO.CC/C(Cl)=C(/C)N
Barrier: 261 ± 3 kJ/mol
Reaction energy: +120 ± 3 kJ/mol

Reactant: CC[C@@](Cl)(C(C)=N)[C@H](C)O
Product: C=CC(Cl)(CC)C(C)=N.O
Barrier: 315 ± 3 kJ/mol
Reaction energy: +73 ± 3 kJ/mol

Reactant: CC[C@@](Cl)(C(C)=N)[C@H](C)O
Product: C=C(N)[C@](Cl)(CC)[C@H](C)O
Barrier: 317 ± 3 kJ/mol
Reaction energy: +19 ± 3 kJ/mol

Reactant: CC[C@@](Cl)(C(C)=N)[C@H](C)O
Product: CC=O.CCC(Cl)C(C)=N
Barrier: 388 ± 3 kJ/mol
Reaction energy: +67 ± 3 kJ/mol

Reactant: CC[C@@](Cl)(C(C)=N)[C@H](C)O
Product: CC#N.CC[C@H](Cl)[C@H](C)O
Barrier: 429 ± 3 kJ/mol
Reaction energy: +21 ± 3 kJ/mol

Reactant: C/C(N)=C/C/C=C\Cl
Product: CC(=N)[C@@H]1C[C@@H]1CCl
Barrier: 190 ± 2 kJ/mol
Reaction energy: +12 ± 2 kJ/mol

Reactant: C/C(N)=C/C/C=C\Cl
Product: C=C(N)[C@@H]1C[C@@H]1CCl
Barrier: 243 ± 2 kJ/mol
Reaction energy: +24 ± 2 kJ/mol

Reactant: C/C(N)=C/C/C=C\Cl
Product: C=C1CC1C(C)=N.Cl
Barrier: 304 ± 2 kJ/mol
Reaction energy: +135 ± 2 kJ/mol

Reactant: C/C(N)=C/C/C=C\Cl
Product: C=C([NH3+])[CH-]C/C=C\Cl
Barrier: 335 ± 2 kJ/mol
Reaction energy: +263 ± 2 kJ/mol

Reactant: C/C(N)=C/C/C=C\Cl
Product: N[C@@H]1C[C@@H]1C/C=C\Cl
Barrier: 355 ± 9 kJ/mol
Reaction energy: +63 ± 2 kJ/mol

Reactant: C=C(N)C(SC)C(C)(C)N
Product: C=C(C)C(SC)C(=C)N.N
Barrier: 319 ± 3 kJ/mol
Reaction energy: +81 ± 3 kJ/mol

Reactant: C=C(N)C(SC)C(C)(C)N
Product: C=C(SC)C(N)C(C)(C)N
Barrier: 407 ± 3 kJ/mol
Reaction energy: +22 ± 3 kJ/mol

Reactant: CC(=O)NC(=S)NO
Product: CC(=O)/N=C(/S)NO
Barrier: 169 ± 2 kJ/mol
Reaction energy: +75 ± 2 kJ/mol

Reactant: CC(=O)NC(=S)NO
Product: CC(=O)N/C(S)=N\O
Barrier: 175 ± 2 kJ/mol
Reaction energy: +40 ± 2 kJ/mol

Reactant: CC(=O)NC(=S)NO
Product: C/C(O)=N\C(=S)NO
Barrier: 194 ± 2 kJ/mol
Reaction energy: +60 ± 2 kJ/mol

Reactant: CC(=O)NC(=S)NO
Product: C/C([O-])=N/C(=S)[NH2+]O
Barrier: 232 ± 2 kJ/mol
Reaction energy: +136 ± 2 kJ/mol

Reactant: CC(=O)NC(=S)NO
Product: CC(=O)[NH2+]/C([S-])=N/O
Barrier: 243 ± 2 kJ/mol
Reaction energy: +151 ± 2 kJ/mol

Reactant: CC(=O)NC(=S)NO
Product: C=C=O.N=C(S)NO
Barrier: 309 ± 2 kJ/mol
Reaction energy: +221 ± 2 kJ/mol

Reactant: CC(=O)NC(=S)N[Si](C)(C)C
Product: CC(=N)O.C[Si](C)(C)N=C=S
Barrier: 148 ± 3 kJ/mol
Reaction energy: +89 ± 3 kJ/mol

Reactant: CC(=O)NC(=S)N[Si](C)(C)C
Product: CC(=O)/N=C(/S)N[Si](C)(C)C
Barrier: 149 ± 3 kJ/mol
Reaction energy: +69 ± 3 kJ/mol

Reactant: CC(=O)NC(=S)N[Si](C)(C)C
Product: C/C([O-])=N\C(=S)[NH2+][Si](C)(C)C
Barrier: 251 ± 3 kJ/mol
Reaction energy: +154 ± 3 kJ/mol

Reactant: CC(=O)NC(=S)N[Si](C)(C)C
Product: C=C(O)NC(=S)N[Si](C)(C)C
Barrier: 342 ± 3 kJ/mol
Reaction energy: +108 ± 3 kJ/mol

Reactant: CC(=O)NC(=S)N[Si](C)(C)C
Product: C.C[Si](C)(C)NC(=S)N=C=O
Barrier: 387 ± 3 kJ/mol
Reaction energy: +91 ± 3 kJ/mol

Reactant: N[C@@H](CO)[C@H](O)Cl
Product: Cl.NC(C=O)CO
Barrier: 164 ± 2 kJ/mol
Reaction energy: +48 ± 2 kJ/mol

Reactant: N[C@@H](CO)[C@H](O)Cl
Product: C=C(N)C(O)Cl.O
Barrier: 308 ± 2 kJ/mol
Reaction energy: +36 ± 2 kJ/mol

Reactant: N[C@@H](CO)[C@H](O)Cl
Product: N/C(=C\Cl)CO.O
Barrier: 352 ± 2 kJ/mol
Reaction energy: +52 ± 2 kJ/mol

Reactant: N[C@@H](CO)[C@H](O)Cl
Product: NCCO.O=CCl
Barrier: 401 ± 2 kJ/mol
Reaction energy: +62 ± 2 kJ/mol

Reactant: N[C@@H](CO)[C@H](O)Cl
Product: C=O.NCC(O)Cl
Barrier: 416 ± 2 kJ/mol
Reaction energy: +82 ± 2 kJ/mol

Reactant: FC(F)(F)c1ccc(NC(=S)N[SiH3])cc1
Product: FC(F)(F)c1ccc(/N=C(/S)N[SiH3])cc1
Barrier: 153 ± 4 kJ/mol
Reaction energy: +56 ± 4 kJ/mol

Reactant: FC(F)(F)c1ccc(NC(=S)N[SiH3])cc1
Product: FC(F)(F)c1ccc(N/C(S)=N\[SiH3])cc1
Barrier: 167 ± 4 kJ/mol
Reaction energy: +72 ± 4 kJ/mol

Reactant: FC(F)(F)c1ccc(NC(=S)N[SiH3])cc1
Product: FC(F)(F)c1ccc(/N=C(\[S-])[NH2+][SiH3])cc1
Barrier: 204 ± 4 kJ/mol
Reaction energy: +127 ± 4 kJ/mol

Reactant: FC(F)(F)c1ccc(NC(=S)N[SiH3])cc1
Product: Nc1ccc(C(F)(F)F)cc1.[SiH3]N=C=S
Barrier: 217 ± 4 kJ/mol
Reaction energy: +40 ± 4 kJ/mol

Reactant: FC(F)(F)c1ccc(NC(=S)N[SiH3])cc1
Product: FC(F)(F)C1=CC/C(=N/C(=S)N[SiH3])C=C1
Barrier: 328 ± 4 kJ/mol
Reaction energy: +120 ± 4 kJ/mol

Reactant: CC(F)(S)OCC(=S)CS
Product: C[C@@](F)(S)OC[C@@]1(S)CS1
Barrier: 148 ± 3 kJ/mol
Reaction energy: -3 ± 3 kJ/mol

Reactant: CC(F)(S)OCC(=S)CS
Product: CC(=S)OCC(=S)CS.F
Barrier: 151 ± 3 kJ/mol
Reaction energy: +10 ± 3 kJ/mol

Reactant: CC(F)(S)OCC(=S)CS
Product: CC(F)=S.OCC(=S)CS
Barrier: 176 ± 3 kJ/mol
Reaction energy: +51 ± 3 kJ/mol

Reactant: CC(F)(S)OCC(=S)CS
Product: CC(F)(S)OC/C(S)=C\S
Barrier: 233 ± 3 kJ/mol
Reaction energy: +5 ± 3 kJ/mol

Reactant: CC(F)(S)OCC(=S)CS
Product: C=C(S)OCC(=S)CS.F
Barrier: 233 ± 3 kJ/mol
Reaction energy: +82 ± 3 kJ/mol

Reactant: CC(F)(S)OCC(=S)CS
Product: CC1(F)OCC(=S)S1.CS
Barrier: 292 ± 3 kJ/mol
Reaction energy: -17 ± 3 kJ/mol

Reactant: CC(F)(S)OCC(=S)CS
Product: C.FC(=S)OCC(=S)CS
Barrier: 345 ± 3 kJ/mol
Reaction energy: +41 ± 3 kJ/mol